Computed reactions and barriers (electronic energies, gas phase; relative to separate molecules; products apart, ions in contact; closed-shell steps only)

reactant: C=C(C)[NH:4]C[BH2:3].N#C[C:2](C#N)=[CH2:1]
product: C=C(C)[NH+:4]1C[BH-:3]1[C:2](C#N)(C#N)[CH3:1]
bonds: broken B3–H5; formed C1–H5, C2–B3, B3–N4
barrier: 1.6 ± 0.8 kcal/mol
reaction energy: -48.7 ± 0.8 kcal/mol

reactant: BC[NH:3]C(C)=[CH2:4].N#C[C:2](C#N)=[CH2:1]
product: BC/[N:3]=C(/C)[CH2:4][C:2](C#N)(C#N)[CH3:1]
bonds: broken N3–H5; formed C1–H5, C2–C4
barrier: 33.9 ± 0.8 kcal/mol
reaction energy: -23.9 ± 0.8 kcal/mol


reactant: CC(=O)[C:3]1=C[S:4]1.O=C1CC2[NH:1][N:2]12
product: CC(=O)/[C:3](C=[S:4])=[NH+:1]/C1CC([O-])=[N:2]1
bonds: broken N1–N2, C3–S4; formed N1–C3
barrier: 8.3 ± 0.8 kcal/mol
reaction energy: -54.1 ± 2.2 kcal/mol


reactant: CC[CH2:1][C@H:2]([C@H](C)CN)[SH:3]
product: CC/[CH:1]=[CH:2]/C(C)CN.[SH2:3]
bonds: broken C1–H4, C2–S3; formed S3–H4
barrier: 66.0 ± 0.6 kcal/mol
reaction energy: 20.6 ± 0.6 kcal/mol

reactant: CC[CH2:1][C@H:2]([C@H](C)CN)[SH:3]
product: CC/[CH:1]=[CH:2]\C(C)CN.[SH2:3]
bonds: broken C1–H4, C2–S3; formed S3–H4
barrier: 68.9 ± 0.8 kcal/mol
reaction energy: 20.1 ± 0.6 kcal/mol

reactant: CCC[C@@H](S)[C@H:1](C)[CH2:2][NH2:3]
product: CCCC(S)[C:1](C)=[CH2:2].[NH3:3]
bonds: broken C1–H4, C2–N3; formed N3–H4
barrier: 71.6 ± 0.6 kcal/mol
reaction energy: 13.0 ± 0.6 kcal/mol

reactant: CCC[C@@H:1]([SH:2])[C@H:3](C)CN
product: CCC[CH:1]=[S:2].C[CH2:3]CN
bonds: broken C1–C3, S2–H4; formed C3–H4
barrier: 74.0 ± 0.6 kcal/mol
reaction energy: 23.2 ± 0.6 kcal/mol

reactant: CC[CH2:1][C@@H:2]([C@@H](C)CN)[SH:3]
product: CC(CN)[CH:2]=[S:3].CC[CH3:1]
bonds: broken C1–C2, S3–H4; formed C1–H4
barrier: 80.2 ± 0.6 kcal/mol
reaction energy: 21.9 ± 0.6 kcal/mol

reactant: CCC[C@H](S)[C@@H:1](C)[CH2:2][NH2:3]
product: CCCC(S)[CH2:1]C.[CH2:2]=[NH:3]
bonds: broken C1–C2, N3–H4; formed C1–H4
barrier: 109.2 ± 0.6 kcal/mol
reaction energy: 22.4 ± 0.6 kcal/mol


reactant: C[C:1](N)(O)[N:2]=C=S
product: C[C:1](=[NH2+])O.[S-]C#[N:2]
bonds: broken C1–N2
barrier: 11.1 ± 0.5 kcal/mol
reaction energy: -1.1 ± 0.5 kcal/mol

reactant: C[C:1](N)(N=[C:3]=S)[OH:2]
product: C/[C:1](N)=N\[C:3](=S)[OH:2]
bonds: broken C1–O2; formed O2–C3
barrier: 38.4 ± 0.5 kcal/mol
reaction energy: -6.8 ± 0.5 kcal/mol


reactant: C[C@H:1](F)C#C[C@H:2](C)[Br:3]
product: C[C:1](F)=C=C=[CH:2]C.[BrH:3]
bonds: broken C1–H4, C2–Br3; formed Br3–H4
barrier: 52.6 ± 0.7 kcal/mol
reaction energy: 24.9 ± 0.6 kcal/mol

reactant: C[C@H](F)C#C[C@H:1]([CH3:2])[Br:3]
product: CC(F)C#C[CH:1]=[CH2:2].[BrH:3]
bonds: broken C1–Br3, C2–H4; formed Br3–H4
barrier: 52.9 ± 0.6 kcal/mol
reaction energy: 18.7 ± 0.6 kcal/mol

reactant: C[C@H](Br)C#C[C@H:2]([CH3:1])[F:3]
product: CC(Br)C#C[CH:2]=[CH2:1].[FH:3]
bonds: broken C1–H4, C2–F3; formed F3–H4
barrier: 61.2 ± 0.6 kcal/mol
reaction energy: 11.3 ± 0.6 kcal/mol

reactant: C[C@H](Br)[C:3]#C[C@H:1](C)[F:2]
product: CC(Br)[C:3](=C=[CH:1]C)[F:2]
bonds: broken C1–F2; formed F2–C3
barrier: 63.0 ± 0.6 kcal/mol
reaction energy: 0.3 ± 0.6 kcal/mol

reactant: C[C@@H:1](C#C[C@H:3](C)Br)[F:2]
product: C[CH:1]=C=C=[C:3](C)Br.[FH:2]
bonds: broken C1–F2, C3–H4; formed F2–H4
barrier: 69.8 ± 0.6 kcal/mol
reaction energy: 17.3 ± 0.6 kcal/mol


reactant: ClCO[N:3]([CH:2](Cl)C=[CH2:1])[OH:4]
product: Cl/[CH:2]=C/[CH3:1].ClCO[N:3]=[O:4]
bonds: broken C2–N3, O4–H5; formed C1–H5
barrier: 35.5 ± 0.6 kcal/mol
reaction energy: -0.9 ± 0.6 kcal/mol

reactant: ClCO[N:3]([CH:2](Cl)C=[CH2:1])[OH:4]
product: Cl/[CH:2]=C\[CH3:1].ClCO[N:3]=[O:4]
bonds: broken C2–N3, O4–H5; formed C1–H5
barrier: 36.5 ± 0.6 kcal/mol
reaction energy: -1.4 ± 0.6 kcal/mol

reactant: C=CC(Cl)[N:1]([OH:2])[O:3]CCl
product: C=CC(Cl)[N:1]=[O:2].ClC[OH:3]
bonds: broken N1–O3, O2–H4; formed O3–H4
barrier: 45.9 ± 0.6 kcal/mol
reaction energy: -3.7 ± 0.6 kcal/mol

reactant: C=C[CH:1](Cl)[N:2](O)[O:3]CCl
product: C=C/[C:1](Cl)=[N:2]\O.ClC[OH:3]
bonds: broken C1–H4, N2–O3; formed O3–H4
barrier: 51.7 ± 2.1 kcal/mol
reaction energy: -23.4 ± 0.6 kcal/mol

reactant: C=C[CH:1](Cl)[N:2](OCCl)[OH:3]
product: C=C/[C:1](Cl)=[N:2]\OCCl.[OH2:3]
bonds: broken C1–H4, N2–O3; formed O3–H4
barrier: 59.1 ± 0.6 kcal/mol
reaction energy: -26.5 ± 0.6 kcal/mol

reactant: ClCON(C(Cl)[CH:2]=[CH2:1])[OH:3]
product: ClCON1C(Cl)[CH2:2][CH2:1][O:3]1
bonds: broken O3–H4; formed C1–O3, C2–H4
barrier: 75.0 ± 0.7 kcal/mol
reaction energy: -9.8 ± 0.6 kcal/mol


reactant: C/C=N/[CH2:1][CH:2]1[O:3][N:4]1C
product: C/C=N/[CH2:1][N:4](C)[CH:2]=[O:3]
bonds: broken C1–C2, O3–N4; formed C1–N4
barrier: 37.3 ± 2.1 kcal/mol
reaction energy: -59.5 ± 0.6 kcal/mol

reactant: C/[CH:1]=N/[CH2:2][CH:3]1[O:4][N:5]1C
product: C[CH:1](N=[CH2:2])[N:5](C)[CH:3]=[O:4]
bonds: broken C2–C3, O4–N5; formed C1–N5
barrier: 39.5 ± 0.6 kcal/mol
reaction energy: -56.4 ± 0.6 kcal/mol

reactant: C/C=N/CC1[O:1][N:2]1[CH3:3]
product: C/C=N/CC([OH:1])[N:2]=[CH2:3]
bonds: broken O1–N2, C3–H4; formed O1–H4
barrier: 48.5 ± 0.6 kcal/mol
reaction energy: -42.7 ± 0.6 kcal/mol

reactant: C/C=N/[CH2:1][CH:2]1N(C)[O:3]1
product: C/C=N/[CH:1]=[CH:2]/N(C)[OH:3]
bonds: broken C1–H4, C2–O3; formed O3–H4
barrier: 64.8 ± 0.6 kcal/mol
reaction energy: -7.2 ± 0.6 kcal/mol

reactant: CN1OC1C/[N:2]=C/[CH3:1]
product: CN1OC1C[NH:2]C=[CH2:1]
bonds: broken C1–H3; formed N2–H3
barrier: 69.7 ± 0.6 kcal/mol
reaction energy: 5.5 ± 0.6 kcal/mol


reactant: C/[C:1](NN)=C(/Br)[O:2][C:3](=O)[OH:4]
product: C[CH:1](NN)C(Br)=[O:2].O=[C:3]=[O:4]
bonds: broken O2–C3, O4–H5; formed C1–H5
barrier: 36.9 ± 0.7 kcal/mol
reaction energy: -23.8 ± 0.7 kcal/mol

reactant: C/C(NN)=C(/Br)[O:1][C:2](=O)[OH:3]
product: C/C(NN)=C(/Br)[OH:1].O=[C:2]=[O:3]
bonds: broken O1–C2, O3–H4; formed O1–H4
barrier: 42.1 ± 0.7 kcal/mol
reaction energy: -5.0 ± 0.7 kcal/mol